Easiest reactions found, calculated (gas phase, no zero-point energy; relative to separate molecules; products apart, ions in contact; from a machine-learned potential)

From CCO.O=C(F)C[N+](=O)[O-]
→ CCOC(=O)C[N+](=O)[O-].F: activation energy 26 ± 1 kcal/mol, energy change -14 ± 1 kcal/mol

* * *

From OCN1CN2C[BH-]3[S+]1C32F
→ OCN1CN2CC2(F)BS1: activation energy 19 ± 1 kcal/mol, energy change -19 ± 1 kcal/mol
→ C=O.FC12[BH-]3CN1CN[S+]32: activation energy 46 ± 1 kcal/mol, energy change 15 ± 1 kcal/mol  (loss of formaldehyde)

* * *

From C=COC.NC(=O)CC(=O)F
→ COC(F)CC(=O)CC(N)=O: activation energy 35 ± 1 kcal/mol, energy change -17 ± 1 kcal/mol
→ COC(C)O/C(N)=C\C(=O)F: activation energy 36 ± 1 kcal/mol, energy change 1 ± 1 kcal/mol  (addition)
→ COC(C)OC(=N)CC(=O)F: activation energy 39 ± 1 kcal/mol, energy change -6 ± 1 kcal/mol  (addition)
→ COC(C)NC(=O)CC(=O)F: activation energy 54 ± 1 kcal/mol, energy change -22 ± 1 kcal/mol  (addition)
→ COCCNC(=O)CC(=O)F: activation energy 77 ± 1 kcal/mol, energy change -15 ± 1 kcal/mol  (addition)

* * *

From C[C@@H]1[C@H](N)C(=N)[C@@H]1P(C)C
→ C=CC(/C(N)=C/N)P(C)C: activation energy 50 ± 1 kcal/mol, energy change 0 ± 1 kcal/mol
→ C/C=C\N.CP(C)C=C=N: activation energy 55 ± 1 kcal/mol, energy change 25 ± 1 kcal/mol  (retro-[2+2] cycloaddition)
→ C/C=C\P(C)C.N=C=CN: activation energy 57 ± 1 kcal/mol, energy change 37 ± 1 kcal/mol  (retro-[2+2] cycloaddition)
→ C[C@H]1C(P(C)C)=C(N)[C@H]1N: activation energy 83 ± 1 kcal/mol, energy change 2 ± 1 kcal/mol  ([1,3] hydrogen shift)
→ C[C@H](CN)[C@H](C#N)P(C)C: activation energy 84 ± 1 kcal/mol, energy change -19 ± 1 kcal/mol
→ C/C(=C\N)C(C=N)P(C)C: activation energy 88 ± 1 kcal/mol, energy change -2 ± 1 kcal/mol

* * *

From C=NSC[SiH2]CO
→ C=N[SiH2]CO.C=S: activation energy 34 ± 1 kcal/mol, energy change 12 ± 1 kcal/mol
→ C=NSC[SiH](C)O: activation energy 62 ± 1 kcal/mol, energy change -52 ± 1 kcal/mol

* * *

From C=CCCC(=O)F.c1c[nH]cn1
→ C=CCC[C@@]1(F)O[C@H]2C=N[C@@H]1N2: activation energy 36 ± 1 kcal/mol, energy change 22 ± 1 kcal/mol  ([4+2] cycloaddition)
→ C=CCC[C@@]1(F)O[C@H]2N=C[C@@H]1N2: activation energy 37 ± 1 kcal/mol, energy change 21 ± 1 kcal/mol  ([4+2] cycloaddition)
→ O=C(F)CCCCC1C=NC=N1: activation energy 51 ± 1 kcal/mol, energy change -9 ± 1 kcal/mol  (addition)
→ C1=NCN=C1.C=CC/C=C(\O)F: activation energy 57 ± 1 kcal/mol, energy change 40 ± 1 kcal/mol
→ O=C(F)CCCCn1ccnc1: activation energy 72 ± 1 kcal/mol, energy change -21 ± 1 kcal/mol  (addition)

* * *

From CCC(F)=C=N.C[C@@H]1N2C[C@@]12Br
→ CC/C(F)=C\[NH-].C[C@@H]1[N+]2=C[C@@]12Br: activation energy 51 ± 2 kcal/mol, energy change 41 ± 2 kcal/mol  (hydrogen transfer between molecules)

* * *

From C=CC(=C)C.O=C(F)CS
→ CC1=CCC(F)(CS)OC1: activation energy 32 ± 1 kcal/mol, energy change -19 ± 1 kcal/mol  ([4+2] cycloaddition)
→ C=CC(=C)CC(O)(F)CS: activation energy 33 ± 1 kcal/mol, energy change -9 ± 1 kcal/mol  (addition)
→ C=CC(C)(C)O/C(F)=C/S: activation energy 37 ± 1 kcal/mol, energy change 10 ± 1 kcal/mol  (addition)
→ C=CC(C)(C)SCC(=O)F: activation energy 39 ± 2 kcal/mol, energy change -20 ± 1 kcal/mol  (addition)
→ C/C=C(/C)CC(S)C(=O)F: activation energy 44 ± 2 kcal/mol, energy change -23 ± 1 kcal/mol  (addition)
→ C=C=C(C)CC(O)(F)CS: activation energy 47 ± 1 kcal/mol, energy change 4 ± 1 kcal/mol  (addition)
→ C=CC(C)CO/C(F)=C/S: activation energy 50 ± 1 kcal/mol, energy change 13 ± 1 kcal/mol  (addition)